Calculated reaction path (electronic energies, gas phase; from a machine-learned potential, ±0.03 eV)

N[C@]1(CC(=O)F)CN[C@H]2C=C21 → C=N.NC(CC(=O)F)=C1C=C1 (retro-[4+2] cycloaddition)

Start (Å)
N 0.8 1.9 -0.7
C 0.2 0.7 -0.2
C -1.2 1.0 0.4
C -1.9 -0.3 0.8
O -1.7 -0.9 1.8
F -2.9 -0.6 -0.0
C 1.2 0.1 0.9
N 1.5 -1.3 0.5
C 1.3 -1.4 -0.9
C -0.1 -1.6 -1.3
C 0.2 -0.4 -1.2
H 1.0 2.6 0.1
H 0.2 2.4 -1.4
H -1.8 1.5 -0.4
H -1.1 1.6 1.2
H 0.7 0.1 1.9
H 2.1 0.7 0.9
H 1.0 -2.0 1.0
H 2.1 -1.6 -1.6
H -1.0 -2.3 -1.3

Saddle point (Å), 1.54 eV above the start
N 0.9 1.9 -0.6
C -0.1 0.9 -0.4
C -1.5 1.3 0.1
C -2.2 0.1 0.6
O -2.2 -0.5 1.7
F -3.0 -0.5 -0.4
C 1.8 -0.4 1.3
N 1.9 -1.5 0.6
C 1.2 -1.4 -1.1
C -0.2 -1.7 -1.0
C 0.1 -0.4 -0.9
H 0.8 2.6 0.2
H 0.7 2.4 -1.4
H -2.0 1.8 -0.6
H -1.4 1.9 1.0
H 1.3 -0.4 2.2
H 2.2 0.5 0.8
H 1.4 -2.3 1.0
H 2.0 -1.5 -1.7
H -0.9 -2.5 -1.0

Product (Å), 0.73 eV from the start
N 0.3 1.7 0.2
C -0.7 0.7 -0.0
C -2.2 1.2 -0.0
C -3.2 0.1 -0.3
O -3.8 -0.5 0.5
F -3.2 -0.2 -1.6
C 3.5 -0.1 0.6
N 3.6 -1.3 0.2
C 0.5 -1.7 -0.3
C -0.8 -1.9 -0.4
C -0.4 -0.6 -0.2
H 0.1 2.2 1.1
H 0.4 2.3 -0.5
H -2.3 2.0 -0.8
H -2.4 1.7 0.9
H 4.3 0.4 1.1
H 2.5 0.3 0.5
H 4.6 -1.6 0.3
H 1.5 -2.0 -0.3
H -1.6 -2.7 -0.6

Bond lengths, start to saddle to product (Å; atoms in order): C2–C7 1.59, 2.78, 4.33; N8–C9 1.46, 1.82, 3.20